Computed activation energies (electronic energies, gas phase; closed-shell steps only; from a machine-learned potential)

Reactions of CC1OCOCCN1C
→ CC=O.CN1CCOC1: activation energy 62.4 ± 0.6 kcal/mol  (loss of acetaldehyde)
→ C/C=N/C.C=O.CC=O: activation energy 79.3 ± 0.6 kcal/mol
→ CC1OC[OH+][CH-]CN1C: activation energy 95.1 ± 0.6 kcal/mol  ([1,2] hydrogen shift)

---

Reactions of CC(=O)NN(C)CF
→ C=NCF.CC(=N)O: activation energy 56.7 ± 0.6 kcal/mol
→ C/N=C\F.CC(=N)O: activation energy 63.5 ± 0.6 kcal/mol
→ CC(=N)ON(C)CF: activation energy 78.7 ± 2.1 kcal/mol  ([1,3] shift of a group)
→ C.CN(CF)N=C=O: activation energy 82.5 ± 0.6 kcal/mol  (loss of methane)

---

Reactions of COC1=[S+]C[BH-](Cl)CO1
→ COC1[O+]=C[BH-](Cl)CS1: activation energy 61.3 ± 0.7 kcal/mol  (hydrogen shift)
→ COC1OCB(Cl)CS1: activation energy 69.2 ± 0.7 kcal/mol

---

Reactions of C=C/C(C)=C/CS
→ CC1=CCC1CS: activation energy 44.5 ± 0.5 kcal/mol  (ring closure (ring of 4))
→ C/C=C(/C)C1CS1: activation energy 48.8 ± 0.5 kcal/mol
→ C=CC(=C)C=C.S: activation energy 52.4 ± 2.1 kcal/mol  (loss of hydrogen sulfide)
→ C=C[C@@H](C)[C@@H]1CS1: activation energy 58.5 ± 0.5 kcal/mol
→ C/C=C(C)\C=C\S: activation energy 71.8 ± 0.5 kcal/mol  ([1,5] hydrogen shift)

---

Reactions of CC(N)ONC(C)(C)C(C)C
→ CC(C)C(C)(C)NO.CC=N: activation energy 60.4 ± 0.8 kcal/mol
→ CC(C)NC(C)(C)OC(C)N: activation energy 80.3 ± 0.8 kcal/mol
→ CC(C)=NOC(C)N.CCC: activation energy 98.9 ± 0.8 kcal/mol

---

Reactions of C[C@@H](N)CC[Si@H](C)S
→ CC[C@@H](C)[NH2+][Si@H](C)[S-]: activation energy 53.5 ± 0.6 kcal/mol
→ CCC(C)N.C[SiH]=S: activation energy 56.0 ± 0.6 kcal/mol
→ CC=N.CC[SiH](C)S: activation energy 84.7 ± 2.1 kcal/mol
→ C.C[SiH](S)CCC=N: activation energy 87.7 ± 2.1 kcal/mol  (loss of methane)

---

Reactions of C#CCNC(=S)NC=O
→ C#CCN/C(S)=N\C=O: activation energy 37.1 ± 0.6 kcal/mol  ([1,3] hydrogen shift)
→ OC1C=C=CNC(=S)N1: activation energy 55.9 ± 0.7 kcal/mol
→ C#CCN1C(=S)NC1O: activation energy 63.6 ± 0.7 kcal/mol
→ C=C1C[NH+]1C(=S)/N=C\[O-]: activation energy 76.1 ± 0.6 kcal/mol
→ O=CNC1=NCC=CS1: activation energy 82.9 ± 0.7 kcal/mol
→ C=C1CN1C(=S)NC=O: activation energy 85.9 ± 0.7 kcal/mol

---

Reactions of CC(C)=CC/C(CN)=C(/C)N
→ C/C(N)=C1\CNC(C(C)C)C1: activation energy 63.4 ± 0.8 kcal/mol

---

Reactions of CCC[C@@H](C)[C@@]1(F)C[C@H]1O
→ CCC[C@@H](C)[C@](C)(F)C=O: activation energy 70.9 ± 0.7 kcal/mol
→ CCC[C@@H](C)[C@@H](F)CC=O: activation energy 76.5 ± 0.7 kcal/mol
→ CCC[C@H]1CC[C@@H](O)[C@H]1F: activation energy 105.4 ± 2.1 kcal/mol

---

Reactions of CC1(C)CNCOC1F
→ CC(C)(C=O)CNCF: activation energy 47.0 ± 0.6 kcal/mol
→ CC(C)(F)C1CNCO1: activation energy 95.0 ± 0.6 kcal/mol
→ CC(C)(CF)CNC=O: activation energy 102.7 ± 2.1 kcal/mol
→ C=NCOC(F)C(C)C: activation energy 111.9 ± 0.6 kcal/mol
→ C[C@@H](F)[C@@]1(C)CNCO1: activation energy 112.4 ± 0.7 kcal/mol

---

Reactions of C=C=C(Br)C#N
→ [C-]#[N+]C(Br)=C=C: activation energy 59.7 ± 0.4 kcal/mol  ([1,2] shift of a group)
→ N#CC1(Br)C=C1: activation energy 68.0 ± 0.4 kcal/mol
→ C#CC(Br)=C=N: activation energy 81.1 ± 0.5 kcal/mol  ([1,5] hydrogen shift)

---

Reactions of O=CNC(=S)NC(F)F
→ O=C/N=C(/S)NC(F)F: activation energy 36.8 ± 0.6 kcal/mol  ([1,3] hydrogen shift)
→ FC(F)N=C=S.N=CO: activation energy 39.1 ± 0.6 kcal/mol
→ O=CN/C(S)=N\C(F)F: activation energy 44.2 ± 0.7 kcal/mol  ([1,3] hydrogen shift)
→ O/C=N/C(=S)NC(F)F: activation energy 47.6 ± 0.7 kcal/mol  ([1,3] hydrogen shift)
→ [O-]/C=N\C(=S)[NH2+]C(F)F: activation energy 59.4 ± 0.6 kcal/mol  ([1,3] hydrogen shift)
→ O=C[NH2+]/C([S-])=N/C(F)F: activation energy 62.3 ± 0.6 kcal/mol  ([1,3] hydrogen shift)
→ F.O=CNC(=S)/N=C/F: activation energy 62.6 ± 0.6 kcal/mol  (loss of hydrogen fluoride)
→ F.O=CNC(=S)/N=C\F: activation energy 64.9 ± 0.6 kcal/mol  (loss of hydrogen fluoride)